Lowest calculated barriers found (gas phase, electronic energies; ±2 kJ/mol)

Reactant: C=C1CC(CP)C1=O
Product: OC1=C2CPCC1C2
Barrier: 221 kJ/mol
Reaction energy: 92 kJ/mol

Reactant: C=C1CC(CP)C1=O
Product: CC(=C=O)C/C=C/P
Barrier: 268 kJ/mol
Reaction energy: 8 kJ/mol

Reactant: C=C1CC(CP)C1=O
Product: C=C(C=O)C/C=C/P
Barrier: 302 kJ/mol
Reaction energy: -4 kJ/mol

Reactant: C=C1CC(CP)C1=O
Product: C=C1CC(CP)=C1O
Barrier: 342 kJ/mol
Reaction energy: 42 kJ/mol

Reactant: C=C1CC(CP)C1=O
Product: O=C1[C@@H]2CPC[C@@H]1C2
Barrier: 397 kJ/mol
Reaction energy: 328 kJ/mol